Lowest calculated barriers found (gas phase, electronic energies; reactants and products apart)

C=C=C(F)SC(=C)O
- C=C=O.C=CC(F)=S: activation energy 99 ± 2 kJ/mol, ΔE -57 ± 2 kJ/mol
- OC(=S)CCC#CF: activation energy 106 ± 2 kJ/mol, ΔE -18 ± 2 kJ/mol
- C=C1CC(O)=[S+][C-]1F: activation energy 137 ± 3 kJ/mol, ΔE 23 ± 9 kJ/mol
- C=C=C(F)S.C=C=O: activation energy 218 ± 2 kJ/mol, ΔE 66 ± 2 kJ/mol

* * *

C[C@H]1OC=NC[C@@H]1N
- C/C=C/N.C=NC=O: activation energy 218 ± 2 kJ/mol, ΔE 136 ± 2 kJ/mol
- C[C@@H](O)[C@@H]1CN=CN1: activation energy 242 ± 2 kJ/mol, ΔE -7 ± 2 kJ/mol
- C[C-]1OC=NCC1[NH3+]: activation energy 299 ± 2 kJ/mol, ΔE 289 ± 2 kJ/mol
- [C-]#[N+]C[C@H](N)[C@@H](C)O: activation energy 310 ± 2 kJ/mol, ΔE 79 ± 2 kJ/mol
- C=NCC(N)C(C)=O: activation energy 353 ± 2 kJ/mol, ΔE 48 ± 2 kJ/mol
- CCO/C=N\CC=N: activation energy 456 ± 2 kJ/mol, ΔE 85 ± 2 kJ/mol

* * *

CNNC#CN.N=CC(O)(F)P
- CNNC(=C=N)[C@H](N)[C@@](O)(F)P: activation energy 72 ± 4 kJ/mol, ΔE -131 ± 4 kJ/mol
- CNN=C=C(N)[C@H](N)[C@@](O)(F)P: activation energy 77 ± 4 kJ/mol, ΔE -158 ± 4 kJ/mol
- CNN[C]C=N.N=CC(O)(F)P: activation energy 95 ± 4 kJ/mol, ΔE 13 ± 4 kJ/mol
- CNN[C@H]([C]N)/N=C/[C@](O)(F)P: activation energy 177 ± 4 kJ/mol, ΔE -41 ± 4 kJ/mol
- CNN[C][C@H](N)/N=C/[C@](O)(F)P: activation energy 197 ± 9 kJ/mol, ΔE -42 ± 4 kJ/mol

* * *

C=CSC/N=C/O
- C=NC(O)CC=S: activation energy 123 ± 2 kJ/mol, ΔE 30 ± 2 kJ/mol
- C=CSCNC=O: activation energy 158 ± 2 kJ/mol, ΔE -54 ± 2 kJ/mol
- C=CSC(O)N=C: activation energy 224 ± 2 kJ/mol, ΔE 50 ± 2 kJ/mol
- C=C=S.C=NCO: activation energy 227 ± 2 kJ/mol, ΔE 150 ± 2 kJ/mol
- OC1CCSC=N1: activation energy 271 ± 2 kJ/mol, ΔE -77 ± 2 kJ/mol
- O=CN1CCSC1: activation energy 277 ± 2 kJ/mol, ΔE -103 ± 2 kJ/mol
- C[C@H]1SC=N[C@H]1O: activation energy 280 ± 2 kJ/mol, ΔE -80 ± 2 kJ/mol

* * *

CC(N)(N)[C@]1(C)O[C@@H]1S
- CC(N)(N)C(C)(O)C=S: activation energy 163 ± 3 kJ/mol, ΔE -60 ± 3 kJ/mol
- CC(=N)[C@]1(C)O[C@@H]1S.N: activation energy 231 ± 3 kJ/mol, ΔE 52 ± 3 kJ/mol
- C=C(C(O)S)C(C)(N)N: activation energy 262 ± 3 kJ/mol, ΔE -34 ± 3 kJ/mol
- CC(C(=O)S)C(C)(N)N: activation energy 266 ± 9 kJ/mol, ΔE -122 ± 3 kJ/mol
- CC(OC=S)C(C)(N)N: activation energy 267 ± 3 kJ/mol, ΔE -59 ± 3 kJ/mol

* * *

CC1=C(Cl)[SiH2]NC1[SiH3]
- Cc1c[nH][siH]c1Cl.[SiH4]: activation energy 205 ± 3 kJ/mol, ΔE 146 ± 2 kJ/mol
- CC1=C(Cl)[SiH2][NH2+]C1[SiH2-]: activation energy 231 ± 2 kJ/mol, ΔE 198 ± 2 kJ/mol
- C[C@]12[SiH2][C@H]1N[SiH2][C@@H]2Cl: activation energy 243 ± 3 kJ/mol, ΔE 71 ± 2 kJ/mol
- CC1=C(Cl)[SiH2]N[SiH2]C1: activation energy 258 ± 2 kJ/mol, ΔE -147 ± 2 kJ/mol
- C[C@]1([SiH3])C=N[SiH2][C@@H]1Cl: activation energy 320 ± 2 kJ/mol, ΔE 19 ± 2 kJ/mol

* * *

C=C/C(=C/N)OC
- COC1=CCC1N: activation energy 159 ± 2 kJ/mol, ΔE 40 ± 2 kJ/mol
- C/C=C(\[C]N)OC: activation energy 237 ± 2 kJ/mol, ΔE 118 ± 2 kJ/mol
- C=O.CC=C=CN: activation energy 267 ± 2 kJ/mol, ΔE 122 ± 2 kJ/mol
- C=C[C-](CN)[O+]=C: activation energy 360 ± 9 kJ/mol, ΔE 191 ± 2 kJ/mol
- C=C=C=CN.CO: activation energy 368 ± 2 kJ/mol, ΔE 170 ± 2 kJ/mol

* * *

N[C@H]1SC(=O)[C@@]1(F)Br
- N/C=C(/F)Br.O=C=S: activation energy 128 ± 2 kJ/mol, ΔE 1 ± 2 kJ/mol
- N=CC(F)(Br)C(O)=S: activation energy 128 ± 2 kJ/mol, ΔE 44 ± 2 kJ/mol
- N=CC(F)(Br)C(=O)S: activation energy 132 ± 2 kJ/mol, ΔE 31 ± 2 kJ/mol
- N[C@H]1S[C@@]1(F)C(=O)Br: activation energy 216 ± 3 kJ/mol, ΔE 24 ± 2 kJ/mol
- NC(SBr)C(F)=C=O: activation energy 239 ± 11 kJ/mol, ΔE 118 ± 2 kJ/mol

* * *

[BH3-][SH+]COC(F)(F)F
- OC(F)(F)F.[BH3-][S+]=C: activation energy 194 ± 2 kJ/mol, ΔE 47 ± 2 kJ/mol
- FC(F)(F)OC[BH2-][SH2+]: activation energy 317 ± 3 kJ/mol, ΔE -54 ± 2 kJ/mol

* * *

B/C(S)=C/SCC#C
- C=C=C[BH-]1[SH+]C1C=S: activation energy 125 ± 2 kJ/mol, ΔE -61 ± 2 kJ/mol
- C=C=C[BH2-]C(=[SH+])C=S: activation energy 125 ± 2 kJ/mol, ΔE 103 ± 2 kJ/mol
- [SH+]=C1[BH2-]C=C2CSC12: activation energy 149 ± 2 kJ/mol, ΔE 17 ± 3 kJ/mol
- BC(S)=C=S.C=C=C: activation energy 187 ± 2 kJ/mol, ΔE 80 ± 2 kJ/mol

* * *

C=C/C(CC)=N\SN(C)N
- C=C/C(CC)=[NH+]\[S-].CN=N: activation energy 123 ± 3 kJ/mol, ΔE 75 ± 3 kJ/mol
- C=C/C(=C\C)NSN(C)N: activation energy 300 ± 3 kJ/mol, ΔE 26 ± 3 kJ/mol
- C=C.CCC1=NSN(C)N1: activation energy 371 ± 3 kJ/mol, ΔE 37 ± 3 kJ/mol

* * *

C#CNCCO.C/N=c1/ncos1
- CNC1(C=C=NCCO)N=COS1: activation energy 100 ± 4 kJ/mol, ΔE -101 ± 4 kJ/mol
- C=NC1(C(=C)NCCO)N=COS1: activation energy 146 ± 4 kJ/mol, ΔE -142 ± 4 kJ/mol